Computed reactant, transition state and product (electronic energies, gas phase; from a machine-learned potential, ±0.6 kcal/mol)

CC(Cl)(/N=C/O)ON → C/C(=N/C(O)Cl)ON ([1,3] shift of a group)

Reactant (Å):
C 0.209 -0.623 1.931
C 0.165 -0.415 0.439
Cl 1.752 -1.087 -0.243
N -0.048 0.955 0.126
C 0.530 1.510 -0.849
O 0.265 2.777 -1.180
O -0.871 -1.212 -0.039
N -0.996 -1.068 -1.460
H -0.718 -0.244 2.354
H 0.321 -1.679 2.156
H 1.046 -0.069 2.344
H 1.282 1.058 -1.486
H -0.416 3.086 -0.570
H -1.996 -0.958 -1.588
H -0.756 -1.990 -1.811

Transition state (Å), 22.1 kcal/mol above it:
C -0.370 -0.454 2.115
C -0.374 -0.218 0.646
Cl 2.236 -0.676 -1.153
N -0.078 0.998 0.234
C 0.266 1.338 -0.985
O 0.550 2.588 -1.190
O -0.738 -1.270 -0.010
N -0.698 -1.201 -1.448
H -1.060 0.244 2.586
H -0.639 -1.477 2.349
H 0.631 -0.235 2.478
H 0.314 0.730 -1.868
H 0.514 3.044 -0.335
H -1.119 -2.093 -1.681
H 0.335 -1.273 -1.616

Product (Å), at 5.2 kcal/mol:
C -0.571 -0.445 2.135
C -0.255 -0.257 0.686
Cl 2.057 0.689 -1.336
N -0.099 0.907 0.209
C 0.304 1.247 -1.111
O 0.232 2.601 -1.279
O -0.140 -1.481 0.113
N -0.170 -1.492 -1.325
H -0.588 0.521 2.626
H -1.535 -0.938 2.244
H 0.182 -1.083 2.595
H -0.230 0.766 -1.917
H 0.415 2.993 -0.418
H -0.636 -2.375 -1.504
H 0.804 -1.613 -1.593

Bond lengths, start to saddle to product (Å; atoms in order): C2–Cl3 1.85, 3.20, 3.21; Cl3–C5 2.93, 2.82, 1.85


CC(=N\S)/C(=N/O)C(C)N → CC(=[NH+]\[S-])/C(=N/O)C(C)N ([1,2] hydrogen shift)

Reactant (Å):
C 0.029 1.521 2.228
C 0.473 0.535 1.193
N 1.660 0.040 1.142
S 2.763 0.563 2.315
C -0.451 0.100 0.122
N -1.566 0.739 0.094
O -2.377 0.349 -0.976
C -0.010 -0.966 -0.856
C 0.358 -0.333 -2.201
N -1.000 -2.039 -0.910
H -1.031 1.729 2.158
H 0.586 2.453 2.109
H 0.264 1.130 3.220
H 3.752 -0.221 1.880
H -3.156 0.895 -0.849
H 0.894 -1.395 -0.431
H 1.144 0.411 -2.072
H -0.508 0.145 -2.655
H 0.725 -1.106 -2.876
H -1.828 -1.731 -1.398
H -0.611 -2.821 -1.420

Transition state (Å), 48.0 kcal/mol above it:
C -0.071 1.537 2.262
C 0.403 0.532 1.271
N 1.578 0.009 1.395
S 2.769 0.509 2.593
C -0.421 0.101 0.131
N -1.538 0.732 0.031
O -2.272 0.340 -1.088
C 0.091 -0.956 -0.824
C 0.514 -0.318 -2.149
N -0.877 -2.045 -0.924
H -1.142 1.686 2.189
H 0.441 2.485 2.090
H 0.205 1.205 3.264
H 2.786 -0.249 1.243
H -3.064 0.878 -1.011
H 0.976 -1.378 -0.354
H 1.270 0.452 -1.988
H -0.339 0.134 -2.651
H 0.940 -1.082 -2.800
H -1.685 -1.750 -1.455
H -0.453 -2.824 -1.409

Product (Å), at 5.4 kcal/mol:
C -0.153 1.547 2.288
C 0.397 0.587 1.302
N 1.644 0.199 1.467
S 2.730 0.658 2.657
C -0.365 0.105 0.153
N -1.503 0.702 0.008
O -2.192 0.275 -1.127
C 0.178 -0.952 -0.794
C 0.614 -0.317 -2.116
N -0.770 -2.056 -0.894
H -1.197 1.752 2.093
H 0.430 2.471 2.257
H -0.013 1.142 3.292
H 2.012 -0.452 0.789
H -2.995 0.797 -1.083
H 1.061 -1.397 -0.335
H 1.361 0.462 -1.949
H -0.237 0.126 -2.627
H 1.053 -1.080 -2.758
H -1.600 -1.760 -1.386
H -0.349 -2.810 -1.420

Bond lengths, start to saddle to product (Å; atoms in order): S4–H14 1.34, 1.55, 2.29; N3–H14 2.23, 1.25, 1.01